Computed reactions and their energies (electronic energies, gas phase; relative to separate molecules; closed-shell steps only; from a machine-learned potential, ±4 kJ/mol)

**CC(Br)C(Cl)Cl.CCC(Cl)C=O**
* CC[C@@H](Cl)[C@@H](O)C(Cl)(Cl)[C@H](C)Br, ΔE -38 kJ/mol